Loss of hydrogen fluoride, calculated barrier (gas phase, no zero-point energy; closed-shell steps only)

(barrier; kcal/mol)
Oc1oc(S)c2c1C(F)CC2>>F.O=C1OC(S)=C2CCC=C12  34.2 ± 0.8
CC[C@@](Cl)(C=O)[C@@](O)(F)OC>>CCC(Cl)(C=O)C(=O)OC.F  34.7 ± 0.8
C=C/C(C)=C/C(O)F>>C=C/C(C)=C/C=O.F  39.0 ± 0.6
N[C@@H]1O[C@@H]1OC(=O)F>>F.O=C1N[C@@H]2O[C@@H]2O1  41.9 ± 0.6
CC1(F)C[OH+]1>>CC1=[O+]C1.F  42.8 ± 0.4
CC/C=C(/C)P(O)F>>CC/C=C(/C)P=O.F  46.1 ± 0.6
COC(O)(O)C(C)(F)S>>COC(O)(O)C(C)=S.F  47.2 ± 0.6
O/C(F)=C\CCS>>F.O=C=CCCS  51.3 ± 0.5
F[C@@H]1C[C@H]2CO[C@](F)(O2)O1>>F.F[C@@]12OC=C[C@@H](CO1)O2  58.1 ± 0.7
CC(C)(F)C#CC(N)O>>C=C(C)C#CC(N)O.F  59.2 ± 0.6
CCC(F)(CC)/C(Cl)=N\O>>C/C=C(CC)/C(Cl)=N\O.F  66.7 ± 0.7
C[C@@](N)(O)[C@@H](N)C(F)F>>CC(N)(O)/C(N)=C/F.F  68.0 ± 0.7
FC/C=C1/CCOC1>>C=C=C1CCOC1.F  74.9 ± 0.6
FC(F)(F)C1CN1>>F.FC1(F)C2CN21  75.7 ± 0.5
C[C@@]1(N)C[C@@H]1F>>CC1(N)C=C1.F  76.8 ± 0.4
C/C(F)=C/N(C)C(C)N>>C=C=CN(C)C(C)N.F  79.4 ± 0.6
CN(C)[C@@H]1C[C@@]1(F)Cl>>CN(C)C1C=C1Cl.F  82.9 ± 0.6